Calculated start, saddle point and product (gas phase, no zero-point energy; ±3 kJ/mol)

CO[C@@](C)(CF)[C@@H](C)N → C=CC(C)(CF)OC.N (loss of ammonia)

Reactant (Å):
C 0.931 -0.896 2.104
O 0.676 -1.293 0.774
C 0.478 -0.243 -0.182
C 1.552 0.831 -0.082
C 0.578 -0.954 -1.520
F 1.899 -1.299 -1.774
C -0.929 0.345 0.020
C -1.274 1.496 -0.913
N -1.907 -0.724 -0.166
H 1.855 -0.323 2.189
H 1.035 -1.812 2.679
H 0.111 -0.310 2.529
H 1.550 1.442 -0.982
H 1.385 1.487 0.772
H 2.532 0.369 0.004
H -0.013 -1.865 -1.512
H 0.250 -0.305 -2.329
H -0.940 0.747 1.043
H -1.264 1.179 -1.953
H -0.592 2.335 -0.787
H -2.279 1.853 -0.688
H -2.832 -0.401 0.084
H -1.678 -1.501 0.442

Transition state (Å), 296 kJ/mol above it:
C 0.721 -0.991 2.099
O 0.616 -1.240 0.712
C 0.537 -0.090 -0.145
C 1.574 0.969 0.198
C 0.811 -0.660 -1.528
F 2.121 -1.106 -1.595
C -0.870 0.516 -0.064
C -1.310 1.353 -1.235
N -1.877 -0.640 -0.200
H 1.653 -0.483 2.348
H 0.712 -1.963 2.583
H -0.116 -0.400 2.479
H 1.582 1.729 -0.579
H 1.341 1.460 1.141
H 2.561 0.518 0.258
H 0.168 -1.515 -1.731
H 0.664 0.095 -2.294
H -1.010 0.934 0.937
H -2.056 -0.202 -1.251
H -0.501 1.816 -1.797
H -2.026 2.120 -0.941
H -2.695 -0.500 0.384
H -1.477 -1.562 -0.028

Product (Å), at 52 kJ/mol:
C 0.539 -0.439 1.954
O 0.416 -0.838 0.603
C 0.568 0.214 -0.359
C 1.893 0.935 -0.192
C 0.517 -0.493 -1.704
F 1.619 -1.315 -1.870
C -0.644 1.110 -0.294
C -0.632 2.435 -0.156
N -2.260 -2.197 -0.188
H 1.577 -0.227 2.216
H 0.191 -1.275 2.556
H -0.072 0.440 2.172
H 2.053 1.623 -1.021
H 1.927 1.507 0.733
H 2.700 0.205 -0.190
H -0.381 -1.106 -1.766
H 0.522 0.244 -2.506
H -1.588 0.582 -0.378
H -2.242 -3.181 -0.422
H 0.287 2.995 -0.063
H -1.556 2.996 -0.133
H -2.949 -2.089 0.543
H -1.358 -1.967 0.216

Bond lengths, start to saddle to product (Å; atoms in order): C7–N9 1.46, 1.54, 3.68; C8–H19 1.09, 1.72, 5.85; N9–H19 2.69, 1.15, 1.01